Lowest calculated barriers found (gas phase, electronic energies; relative to the pair in contact; products in contact; closed-shell steps only; from a machine-learned potential)

Start: C=CC1CO1.C=[O+]C
1. C=[O+]C[C@H](C)[C@@H]1CO1; activation energy 12.7 ± 0.3 kcal/mol, ΔE -15.2 ± 0.3 kcal/mol
2. C[O+]1CCCC12CO2; activation energy 18.0 ± 0.3 kcal/mol, ΔE -33.9 ± 0.4 kcal/mol

* * *

Start: C=CC=O.CC#[O+]
1. C=C/C=[O+]\C(C)=O; activation energy 5.6 ± 0.3 kcal/mol, ΔE -7.7 ± 0.3 kcal/mol

* * *

Start: C=Cc1ccccc1.C=[NH2+]
1. C=[NH+]C(C)c1ccccc1; activation energy 21.2 ± 0.7 kcal/mol, ΔE -15.3 ± 0.7 kcal/mol
2. C=CC1=C[C@H]2C=C[C@@H]1[NH2+]C2; activation energy 23.1 ± 0.8 kcal/mol, ΔE 6.3 ± 0.8 kcal/mol
3. C=[NH+]C/C=C1/C=CC=CC1; activation energy 36.0 ± 0.8 kcal/mol, ΔE 17.0 ± 0.8 kcal/mol

* * *

Start: C=C[SiH3].[Br-]
1. C[CH-][SiH2]Br; activation energy 59.8 ± 0.3 kcal/mol, ΔE 5.1 ± 0.3 kcal/mol
2. C=C.[SiH2-]Br; activation energy 69.9 ± 0.3 kcal/mol, ΔE 21.2 ± 0.4 kcal/mol

* * *

Start: C=Cc1ccc(F)cc1.[OH-]
1. C=Cc1c[c-]c(F)cc1.O; activation energy 5.8 ± 0.7 kcal/mol, ΔE 0.7 ± 0.7 kcal/mol
2. C=Cc1[c-]cc(F)cc1.O; activation energy 6.8 ± 0.7 kcal/mol, ΔE 5.1 ± 0.7 kcal/mol
3. O.[CH-]=Cc1ccc(F)cc1; activation energy 8.9 ± 0.7 kcal/mol, ΔE 8.1 ± 0.7 kcal/mol
4. C=[C-]c1ccc(F)cc1.O; activation energy 9.5 ± 0.7 kcal/mol, ΔE 6.7 ± 0.7 kcal/mol
5. C=CC1=CC(O)C(F)=C[CH-]1; activation energy 15.5 ± 0.7 kcal/mol, ΔE 9.7 ± 0.7 kcal/mol

* * *

Start: C=C[Si](C)(C)C.[OH-]
1. C=C[Si]([CH2-])(C)C.O; activation energy 8.5 ± 0.5 kcal/mol, ΔE 4.8 ± 0.5 kcal/mol
2. C=[C-][Si](C)(C)C.O; activation energy 9.5 ± 0.5 kcal/mol, ΔE 6.9 ± 0.5 kcal/mol
3. O.[CH-]=C[Si](C)(C)C; activation energy 11.5 ± 0.5 kcal/mol, ΔE 11.1 ± 0.5 kcal/mol

* * *

Start: C=Cc1ccccc1.[OH-]
1. C=Cc1[c-]cccc1.O; activation energy 8.9 ± 0.4 kcal/mol, ΔE 8.0 ± 0.4 kcal/mol
2. O.[CH-]=Cc1ccccc1; activation energy 9.4 ± 0.4 kcal/mol, ΔE 8.2 ± 0.4 kcal/mol
3. C=[C-]c1ccccc1.O; activation energy 9.9 ± 0.4 kcal/mol, ΔE 6.6 ± 0.4 kcal/mol
4. C=Cc1cc[c-]cc1.O; activation energy 10.6 ± 0.4 kcal/mol, ΔE 9.2 ± 0.4 kcal/mol
5. C=Cc1c[c-]ccc1.O; activation energy 10.7 ± 0.4 kcal/mol, ΔE 9.4 ± 0.4 kcal/mol
6. OC[CH-]c1ccccc1; activation energy 12.4 ± 0.4 kcal/mol, ΔE -5.1 ± 0.4 kcal/mol
7. C=C[C-]1C=CC(O)C=C1; activation energy 14.3 ± 0.4 kcal/mol, ΔE 4.2 ± 0.4 kcal/mol
8. [CH2-]C(O)c1ccccc1; activation energy 17.3 ± 0.4 kcal/mol, ΔE 13.1 ± 0.4 kcal/mol

* * *

Start: C=Cc1ccc(Cl)cc1.[OH-]
1. C=Cc1[c-]cc(Cl)cc1.O; activation energy 6.4 ± 0.7 kcal/mol, ΔE 4.7 ± 0.7 kcal/mol
2. C=Cc1c[c-]c(Cl)cc1.O; activation energy 7.6 ± 0.7 kcal/mol, ΔE 2.5 ± 0.7 kcal/mol
3. [CH2-]C(O)c1ccc(Cl)cc1; activation energy 16.9 ± 0.7 kcal/mol, ΔE 13.1 ± 0.7 kcal/mol